Computed activation energies (gas phase, no zero-point energy; relative to separate molecules; closed-shell steps only)

From CC/C(=C/Cl)CO
  CCC1(CCl)CO1   barrier 71.1 ± 0.5 kcal/mol
  CCC(C=O)CCl   barrier 78.2 ± 0.5 kcal/mol
  C=O.CC/C=C/Cl   barrier 92.3 ± 0.5 kcal/mol  (loss of formaldehyde)

---

From CO[C@]1(C)NO[C@@H](CCl)C1=O
  COC(C)([NH+]=O)/C([O-])=C/CCl   barrier 49.4 ± 2.1 kcal/mol  (ring opening)
  CC1=NOC(CCl)C1=O.CO   barrier 53.3 ± 0.8 kcal/mol  (loss of methanol)
  C=O.CC1=C(O)C(CCl)ON1   barrier 60.5 ± 0.8 kcal/mol  (loss of formaldehyde)
  COC1(C)NOC(CCl)=C1O   barrier 86.6 ± 0.8 kcal/mol  ([1,3] hydrogen shift)

---

From C=CC1=NOC1.CC1=C2CC12Br
  C=CC1=NC2(CC(Br)=C2C)OC1   barrier 13.5 ± 0.8 kcal/mol
  C=C[C@]1([C@]2(C)C3=C[C@@]32Br)CON1   barrier 25.7 ± 0.8 kcal/mol  (addition)

---

From C/C=C\C/C(F)=N/ON
  C=C[C@H]1C[C@@]1(F)NON   barrier 52.4 ± 0.7 kcal/mol
  C=C[C@H]1C[C@H](F)N1ON   barrier 58.9 ± 0.6 kcal/mol
  C/C=C\C=C=NON.F   barrier 75.4 ± 0.6 kcal/mol  (loss of hydrogen fluoride)

---

From BC(C)(O)/C(C)=C(/C)C=C
  B[C@]1(C)OCC=C(C)[C@H]1C   barrier 78.8 ± 2.1 kcal/mol

---

From CCNC(F)=S
  CC/N=C(\F)S   barrier 43.1 ± 0.4 kcal/mol  ([1,3] hydrogen shift)
  CCN=C=S.F   barrier 45.0 ± 0.4 kcal/mol  (loss of hydrogen fluoride)
  C=C.N=C(F)S   barrier 57.4 ± 0.4 kcal/mol  (loss of ethylene)
  CCSC(=N)F   barrier 72.0 ± 0.4 kcal/mol  ([1,3] shift of a group)
  C=C.NC(F)=S   barrier 82.7 ± 0.4 kcal/mol  (loss of ethylene)
  CCF.N=C=S   barrier 87.8 ± 0.4 kcal/mol
  FC1(S)CCN1   barrier 95.0 ± 0.4 kcal/mol

---

From C=CC[C@H](O)[C@@H](C)NC
  C=CCC(O)C=C.CN   barrier 73.4 ± 0.6 kcal/mol  (loss of methylamine)
  CN[C@H](C)[C@@H]1CCCO1   barrier 81.7 ± 0.6 kcal/mol
  C.C=CCC(O)/C=N/C   barrier 87.4 ± 2.1 kcal/mol  (loss of methane)
  C=CC.CNC(C)C=O   barrier 88.8 ± 0.6 kcal/mol  (loss of propene)
  C=CCC=O.CCNC   barrier 95.6 ± 0.6 kcal/mol
  CN[C@@H]1C[C@H](C)C[C@@H]1O   barrier 96.9 ± 0.7 kcal/mol

---

From CC(N)N(C)N(S)SCN
  CC(N)[NH+](C)N([S-])SCN   barrier 31.3 ± 0.7 kcal/mol  ([1,3] hydrogen shift)
  CC(N)N(C)N([S-])[SH+]CN   barrier 41.1 ± 0.7 kcal/mol  ([1,3] hydrogen shift)
  CC(N)N(C)/N=[SH]/SCN   barrier 45.3 ± 2.1 kcal/mol  ([1,2] shift of a group)
  CC(N)N(C)NS.NC=S   barrier 56.1 ± 0.7 kcal/mol
  CC=N.CNN(S)SCN   barrier 64.1 ± 0.7 kcal/mol

---

From C=CC1(OC(=O)F)SS1
  C=CC(OC(=O)F)=S=S   barrier 29.1 ± 2.1 kcal/mol  (ring opening)
  C=CC(=O)SSC(=O)F   barrier 39.5 ± 0.6 kcal/mol
  C=CC(=S)SOC(=O)F   barrier 48.2 ± 0.6 kcal/mol

---

From O=C(/N=C\CF)C(F)Br
  O/C(=N\C=C\F)C(F)Br   barrier 32.7 ± 0.6 kcal/mol  ([1,5] hydrogen shift)
  F[C@H]1CN=C([C@H](F)Br)O1   barrier 62.5 ± 0.6 kcal/mol
  F[C@H]1CN=C([C@@H](F)Br)O1   barrier 62.9 ± 0.6 kcal/mol
  FCC/N=C1/OC1(F)Br   barrier 65.0 ± 0.6 kcal/mol
  OC(/N=C\CF)=C(/F)Br   barrier 67.2 ± 0.6 kcal/mol  ([1,3] hydrogen shift)
  C/C(F)=N/C(=O)C(F)Br   barrier 89.5 ± 0.6 kcal/mol

---

From C#C[C@](C)(N)[C@]1(OCS)CN1
  C#C[C@](C)(N)[C@]1(O)CN1.C=S   barrier 40.6 ± 0.8 kcal/mol
  C=C=C(C)N.SCOC1=NC1   barrier 53.8 ± 0.8 kcal/mol
  C[C@]12[NH2+][C-]1CSCO[C@]21CN1   barrier 56.8 ± 2.1 kcal/mol
  C#CC(C)(N)/C(=N/C)OCS   barrier 68.0 ± 0.8 kcal/mol
  C=C1N[C@]1(C)[C@]1(OCS)CN1   barrier 83.4 ± 0.8 kcal/mol
  C#CC(C)=N.OCS.[C]1CN1   barrier 90.3 ± 0.8 kcal/mol

---

From C=C1SC1(C)F.CC1(N=S)NO1
  C=C([NH+]1OC1(C)N=S)C(C)(F)[S-]   barrier 41.7 ± 2.2 kcal/mol